Calculated reactions, lowest barriers found (gas phase, electronic energies; reactants and products apart; closed-shell steps only; from a machine-learned potential)

# CS(=O)(=O)OCB(O)O.O=COO
→ C=S(=O)(OCB(O)O)OC(O)OO: Ea = 62.9 ± 0.9 kcal/mol; ΔE 55.1 ± 0.9 kcal/mol  (addition)


# C=CC1=C(C)CC1C
→ C=C/C(=C\C)C(=C)C: Ea = 36.8 ± 0.3 kcal/mol; ΔE -2.5 ± 0.3 kcal/mol  (ring opening)
→ C[C@H]1C[C@@]2(C)CC=C12: Ea = 59.4 ± 0.3 kcal/mol; ΔE 33.4 ± 0.3 kcal/mol  (ring closure (ring of 4))
→ C=CCC(C)=C=CC: Ea = 59.8 ± 0.3 kcal/mol; ΔE 11.9 ± 0.3 kcal/mol
→ C/C=C1/[C@@]2(C)C[C@@]12C: Ea = 79.7 ± 0.3 kcal/mol; ΔE 25.7 ± 0.3 kcal/mol
→ C/C=C1/C(C)=CC1C: Ea = 80.5 ± 0.3 kcal/mol; ΔE 2.1 ± 0.3 kcal/mol  ([1,5] hydrogen shift)
→ C=C[C@]12C[C@H]1C[C@@H]2C: Ea = 80.7 ± 2.0 kcal/mol; ΔE 12.1 ± 0.3 kcal/mol
→ C.C=CC1=CC=C1C: Ea = 100.2 ± 2.0 kcal/mol; ΔE 54.2 ± 0.3 kcal/mol  (loss of methane)


# CC(C)(OC=O)C1=CC1
→ CC(C)=C1CC1OC=O: Ea = 37.6 ± 0.4 kcal/mol; ΔE -13.7 ± 0.4 kcal/mol  ([3,3] sigmatropic shift)
→ CC(C)=C1CC1.O=C=O: Ea = 44.3 ± 0.4 kcal/mol; ΔE -33.7 ± 0.4 kcal/mol  (loss of carbon dioxide)
→ C=C(C)C1=CC1.O=CO: Ea = 46.0 ± 0.4 kcal/mol; ΔE 11.9 ± 0.4 kcal/mol  (loss of formic acid)
→ CC1(C)OCOC2C=C21: Ea = 60.2 ± 0.4 kcal/mol; ΔE 19.5 ± 0.4 kcal/mol
→ CC(C)(O)C1=CC1.[C-]#[O+]: Ea = 68.8 ± 0.4 kcal/mol; ΔE 10.1 ± 0.4 kcal/mol  (loss of carbon monoxide)


# Cc1ccc(/C=C\B(O)O)cc1
→ CC1=C[C@H]2OB(O)C=C[C@@H]2C=C1: Ea = 81.4 ± 0.8 kcal/mol; ΔE 26.2 ± 0.8 kcal/mol


# C[C@H]1C[C@H](N)O1.NN1C=CCC1
→ C[C@H]1C[C@H](N[C@H]2CCN(N)C2)O1: Ea = 84.5 ± 0.9 kcal/mol; ΔE -13.3 ± 0.9 kcal/mol  (addition)


# CN(C)NCC(=O)O
→ CNC.N=CC(=O)O: Ea = 44.8 ± 0.6 kcal/mol; ΔE -2.0 ± 0.6 kcal/mol  (loss of dimethylamine)
→ C=N.CN(C)C(=O)O: Ea = 65.7 ± 0.6 kcal/mol; ΔE -11.7 ± 0.6 kcal/mol
→ CN(C)N1CC1(O)O: Ea = 67.4 ± 0.6 kcal/mol; ΔE 31.6 ± 0.6 kcal/mol
→ CN(C)NC=C(O)O: Ea = 73.8 ± 0.6 kcal/mol; ΔE 21.3 ± 0.6 kcal/mol  ([1,3] hydrogen shift)
→ C=NC.NCC(=O)O: Ea = 74.6 ± 0.6 kcal/mol; ΔE -5.6 ± 0.6 kcal/mol
→ CNN(C)C.O=C=O: Ea = 78.7 ± 0.6 kcal/mol; ΔE -4.7 ± 0.6 kcal/mol  (loss of carbon dioxide)
→ CN(C)NC=C=O.O: Ea = 79.3 ± 0.6 kcal/mol; ΔE 41.7 ± 0.6 kcal/mol  (loss of water)
→ CN1CC(O)(O)CN1: Ea = 85.7 ± 0.6 kcal/mol; ΔE 7.5 ± 0.6 kcal/mol